Isomers, calculated energies in kJ/mol (gas phase, no zero-point energy; best shapes found; from a machine-learned potential, ±3 kJ/mol)

C=C(C(N)=O)C(C)(C)C  0
C=C(C(=N)O)C(C)(C)C  51
CC(C)(C)C1(C)NC1=O  125
CC(C)(C)[C@]12C[C@@]1(N)O2  280

CC(=O)C(=O)CCC(=O)C(N)=O  0
C=C(O)C(=O)CCC(=O)C(N)=O  18
CC(=O)C1=CCC(O)(C(N)=O)O1  23
CC(=O)C(=O)C/C=C(\O)C(N)=O  24
CC(=O)C(=O)CCC(=O)C(=N)O  62
CC1(O)O/C1=C/CC(=O)C(N)=O  148
CC(=O)C(=O)CCC1(O)OC1=N  187

BC(CS)CNN  0
[BH3-]C(/C=[NH+]/N)CS  34
[BH3-]C(C=[SH+])CNN  86

CC(=O)N(C)C(C)C  0
CC(C)N(C)CC=O  110
CC(C)N(C)/C=C\O  124
CC(C)N(C)C1CO1  181

C=CCC1=NCC1(C)C  0
C=CCC(N=C)=C(C)C  3
C[C@H]1C[C@@]12N=CC2(C)C  34

CC(=O)CCC(=O)P(C)C  0
CC(=O)C/C=C(\O)P(C)C  34
C=C1CCC(O)(P(C)C)O1  43
C=C(O)CCC(=O)P(C)C  48